Loss of acetaldehyde, calculated (electronic energies, gas phase; products apart; closed-shell steps only)

(barrier, reaction energy; eV)
- CC(O)OC(=O)C(=S)S → CC=O.O=C(O)C(=S)S: 0.93 ± 0.03, +0.61 ± 0.03
- CC(O)O[N+](=O)[O-] → CC=O.O=[N+]([O-])O: 0.94 ± 0.02, +0.64 ± 0.02
- C=N[C@@H](S)[C@H](C)O → C/N=C/S.CC=O: 2.15 ± 0.02, +0.51 ± 0.02
- CC=C=NOC(C)O → C/C=C\N=O.CC=O: 2.16 ± 0.03, +0.56 ± 0.02
- CCO/C(F)=C(\CN)C(C)O → CC=O.CCO/C(F)=C\CN: 3.39 ± 0.03, +0.67 ± 0.03
- C=CC(C)(O)OC(C)C → CC/C=C(/C)O.CC=O: 4.08 ± 0.02, +0.40 ± 0.02